Isomers by computed energy, kcal/mol (electronic energies, gas phase; best shapes found; machine-learned potential)

isomer,energy
C=C/C=C/C(=O)N=C,0.0
C=C[C@@H]1CN2C(=O)[C@@H]12,39.3 ± 0.6
C=CC1=CN([C]O)C1,44.5 ± 0.6
C=C[C@@H]1C=N[C@H]1[C]O,68.7 ± 0.6

isomer,energy
CC1=CNN/C1=C/N,0.0
C/C(=C/[NH-])C(=N)C=[NH2+],8.9 ± 2.1
CC1[C]NN/C1=C/N,30.3 ± 0.6

isomer,energy
N=C1CCC(=S)C(O)C1,0.0
NC1=CC(O)C(=S)CC1,2.8 ± 0.6
N=C1CC[C@]2(S)[C@H](O)[C@H]12,16.8 ± 0.6
C=C(N)CCC(=S)C=O,17.1 ± 0.6
N[C@@]12CC[C@@H](S1)[C@@H]1O[C@@H]12,21.0 ± 0.6

isomer,energy
C/C(N)=C1\NCC1=S,0.0
CC(N)C1=NCC1=S,9.7 ± 0.6
C=NC(=C=S)C(C)N,14.2 ± 0.6
C[C@@H](N)C1=N[C@H]2S[C@@H]12,24.8 ± 0.6
CC(N)C1=NC=C1S,43.7 ± 0.6

isomer,energy
NC/C(F)=C1/CCCC1=O,0.0
C=C1C(O)=CCC1(F)CN,8.3 ± 0.7
CC1(/C(F)=C/N)CCC1=O,17.4 ± 0.7
C=CC(=O)/C(C)=C(/F)CN,18.8 ± 0.7
C=C/C(O)=C(C)/C(F)=C/N,20.8 ± 0.7

isomer,energy
CP(C)C=C=O,0.0
C#COP(C)C,28.1 ± 0.4
C=P(C)=CC=O,31.2 ± 0.5
CP(C)C#CO,31.4 ± 0.4

isomer,energy
NC/C=N/CCCOC=O,0.0
NC/C=N\CCCOC=O,6.6 ± 0.7
NC[C@@H]1O[C@@H]2OCCCN21,20.6 ± 0.7
C=CCN1[C@H](CN)O[C@@H]1O,24.3 ± 0.7
C=CCO[C@@H]1N[C@H](CN)O1,31.9 ± 0.7

isomer,energy
CC(F)C(=O)/C(O)=C\O,0.0
CC(F)/C(O)=C(\O)C=O,0.2 ± 0.6
C[C@@H](F)C(=O)[C@H](O)C=O,2.0 ± 0.6
O/C=C(/O)[C@@]1(O)C[C@H]1F,34.2 ± 0.6
C[C@@H](F)[C@@]1(O)C(=O)[C@H]1O,39.4 ± 0.6

isomer,energy
CN=C=C=C1CCC=N1,0.0
C=NC#CC1CCC=N1,4.7 ± 0.6
CN=C=C1[C@H]2CC=N[C@@H]12,10.1 ± 0.6
C=N/C=C1\C2CC=CN12,13.3 ± 0.6
C=N[C][C@@H]1[C@@H]2CC=N[C@H]12,20.4 ± 0.6
C1=NC[C@@H]2CC[C@@H]3C=1N23,41.1 ± 0.6
C=[N+]=C=CC1CC=C[N-]1,43.9 ± 2.1
[C]1N2C[C@@]12[C@@H]1CCC=N1,48.0 ± 0.6

isomer,energy
C[C@@H]1OC=C(Cl)C[C@@H]1Cl,0.0
C/C=C(/Cl)CC(Cl)C=O,6.3 ± 0.6
C=C[C@@H](Cl)C[C@H](Cl)C=O,8.1 ± 0.6
C/C=C(/Cl)C/C(Cl)=C\O,13.9 ± 0.6
C=CC(Cl)C/C(Cl)=C\O,16.8 ± 0.6